Calculated reactions, lowest barriers found (gas phase, no zero-point energy; relative to separate molecules; products apart, ions in contact; machine-learned potential)

reaction, reaction energy, barrier (kcal/mol)
Cl.NCCCl >> Cl.N=CCCl.[H][H]  +32.2 ± 0.3  47.9 ± 0.4
Cl.NCCCl >> C=N.CCl.Cl  +23.8 ± 0.4  50.8 ± 0.4
COC([O-])(F)CCCl >> COCCC(=O)F.[Cl-]  -17.4 ± 0.6  26.7 ± 0.6
COC([O-])(F)CCCl >> C=C.COC(=O)F.[Cl-]  -4.1 ± 0.6  31.1 ± 0.6
COC([O-])(F)CCCl >> CO.O=C(F)C[CH-]Cl  +34.0 ± 0.6  35.1 ± 0.6
COC([O-])(F)CCCl >> O=C(F)CCCl.[CH2-]O  +63.3 ± 0.6  83.8 ± 0.6
CC[Si@@H]1CCC[C@H](C)[C@@H]1Br >> CC[Si@@]1(Br)CCC[C@H](C)C1  -37.4 ± 0.7  46.4 ± 0.7
CC[Si@@H]1CCC[C@H](C)[C@@H]1Br >> CC[Si@@H](Br)[C@@H]1CCC[C@@H]1C  -20.9 ± 0.7  59.4 ± 0.7
CC[Si@@H]1CCC[C@H](C)[C@@H]1Br >> C=C.C[C@H]1CCC[SiH2][C@H]1Br  +34.7 ± 0.7  84.0 ± 0.7
CC[Si@@H]1CCC[C@H](C)[C@@H]1Br >> C=CC[C@H](C)[C@H](Br)[SiH2]CC  +30.2 ± 0.7  95.7 ± 0.7
CC[Si@@H]1CCC[C@H](C)[C@@H]1Br >> C/C=[SiH]\CCCC(C)CBr  +49.2 ± 0.7  96.8 ± 0.7
CC[Si@@H]1CCC[C@H](C)[C@@H]1Br >> C/C=[SiH]/[C@@H](Br)[C@@H](C)CCC  +49.4 ± 0.7  99.4 ± 0.7
CC[Si@@H]1CCC[C@H](C)[C@@H]1Br >> CC[Si@@H]1CCCCC[C@@H]1Br  +6.3 ± 0.7  130.0 ± 0.8
CC(=S)PCS.O=C=CN1CO1 >> C/C(=P\CS)SC(=O)CN1CO1  -31.5 ± 0.8  22.1 ± 0.9
C/C=C\SP.CCC1=CN1C >> C=C[C@@H](SP)[C@@]1(CC)CN1C  -58.2 ± 0.8  20.2 ± 0.8
Cl.N#Cc1ccc(CCl)cc1 >> N=C(Cl)c1ccc(CCl)cc1  -4.8 ± 0.8  36.8 ± 0.8
Cl.N#Cc1ccc(CCl)cc1 >> N#C[C@H]1C=C[C@@](Cl)(CCl)C=C1  +19.9 ± 0.8  50.6 ± 0.8
Cl.N#Cc1ccc(CCl)cc1 >> N#CC1=CCC(Cl)(CCl)C=C1  +15.9 ± 0.8  52.2 ± 0.8
Cl.N#Cc1ccc(CCl)cc1 >> N#CC1=CC=C(CCl)CC1Cl  +13.2 ± 0.8  52.6 ± 0.8
Cl.N#Cc1ccc(CCl)cc1 >> N#CC1=C[C@@H](Cl)[C@H](CCl)C=C1  +17.1 ± 0.8  56.0 ± 0.8
Cl.N#Cc1ccc(CCl)cc1 >> N#C[C@@H]1C=CC(CCl)=C[C@H]1Cl  +18.9 ± 0.8  57.0 ± 0.8
Cl.N#Cc1ccc(CCl)cc1 >> N#CC1(Cl)C=CC(CCl)=CC1  +21.4 ± 0.8  57.3 ± 0.9